Calculated reactions, lowest barriers found (gas phase, no zero-point energy; products apart; closed-shell steps only)

From C[Si](C)(C)/C=C(\O)CCC(=O)O
  C[Si](C)(C)C1C(=O)CCC1(O)O   activation energy 43.1 ± 0.8 kcal/mol, reaction energy -0.7 ± 0.8 kcal/mol
  C.C[Si](C)=CC(=O)CCC(=O)O   activation energy 48.6 ± 0.8 kcal/mol, reaction energy +35.2 ± 0.8 kcal/mol  (loss of methane)
  CC/C(O)=C/[Si](C)(C)C.O=C=O   activation energy 81.3 ± 0.8 kcal/mol, reaction energy -2.2 ± 0.8 kcal/mol  (loss of carbon dioxide)
  CCC(=O)O.C[Si](C)(C)C=C=O   activation energy 91.4 ± 0.8 kcal/mol, reaction energy +12.2 ± 0.8 kcal/mol
  C[Si](C)(C)/C=C(\O)CCO.[C-]#[O+]   activation energy 115.4 ± 0.8 kcal/mol, reaction energy +27.7 ± 0.8 kcal/mol  (loss of carbon monoxide)

---

From N#Cc1ccc(/C=C(/O)CC(N)=O)cc1
  C/C(O)=C\c1ccc(C#N)cc1.N=C=O   activation energy 87.5 ± 1.1 kcal/mol, reaction energy +17.9 ± 1.1 kcal/mol  (loss of isocyanic acid)

---

From CC/C=C(\O)CCCl
  C=C/C(O)=C/CC.Cl   activation energy 61.4 ± 0.6 kcal/mol, reaction energy +16.4 ± 0.6 kcal/mol  (loss of hydrogen chloride)
  CCCC(=O)CCCl   activation energy 62.9 ± 0.6 kcal/mol, reaction energy -10.4 ± 0.6 kcal/mol  ([1,3] hydrogen shift)
  C.C=CC(=O)CCCl   activation energy 65.4 ± 0.6 kcal/mol, reaction energy +11.2 ± 0.6 kcal/mol  (loss of methane)
  CCC=C=CCCl.O   activation energy 81.3 ± 0.6 kcal/mol, reaction energy +29.4 ± 0.6 kcal/mol  (loss of water)
  CCC=C=O.CCCl   activation energy 91.8 ± 0.6 kcal/mol, reaction energy +18.1 ± 0.6 kcal/mol

---

From O=C(O)/C=C(/O)CO
  O/C=C(/O)C=C(O)O   activation energy 48.2 ± 0.3 kcal/mol, reaction energy +25.1 ± 0.3 kcal/mol  ([1,5] hydrogen shift)